Computed reactions, easiest found (gas phase, no zero-point energy; reactants and products apart; machine-learned potential, ±0.6 kcal/mol)

Start: CSC/C=[O+]\[B-](F)(F)F

| product | reaction energy (kcal/mol) | barrier (kcal/mol) |
|---|---|---|
| CSCC(F)OB(F)F | +5.2 | 26.3 |
| C=C[OH+][B-](F)(F)F.C=S | +38.5 | 51.2 |

Start: CB(N)S.C[SiH2]C#CO

| product | reaction energy (kcal/mol) | barrier (kcal/mol) |
|---|---|---|
| C[SiH2]C#CO[B-](C)([NH3+])S | -18.8 | 12.1 |
| C.C[SiH2]C#COB(N)S | -26.4 | 41.5 |
| C[SiH2]C([C]O)SB(C)N | +6.5 | 42.6 |
| CB(S)N[SiH](C)C#CO.[H][H] | -8.8 | 50.8 |